Calculated start, saddle point and product (gas phase, electronic energies; from a machine-learned potential, ±0.6 kcal/mol)

N#C[C@]12N=C[C@@]1(S)[BH2-][NH2+]2 → N#C[C@@]12N[BH2-][C@]1(S)C=[NH+]2 (hydrogen shift)

Reactant (Å):
B 0.05 1.16 0.71
C -0.63 -0.34 0.56
S -2.38 -0.58 0.55
C 0.25 -1.41 1.11
N 1.10 -1.55 0.15
C 0.34 -0.57 -0.66
N 1.04 0.75 -0.59
C -0.08 -0.98 -1.98
N -0.46 -1.27 -3.04
H 0.69 1.41 1.69
H -0.68 2.02 0.31
H -2.71 0.72 0.51
H 0.28 -1.92 2.07
H 2.03 0.62 -0.43
H 0.90 1.33 -1.41

Transition state (Å), 42.5 kcal/mol above it:
B 0.07 1.20 0.60
C -0.68 -0.39 0.51
S -2.41 -0.60 0.71
C 0.30 -1.26 1.08
N 1.15 -1.34 0.04
C 0.25 -0.46 -0.76
N 1.06 0.74 -0.54
C -0.15 -0.86 -2.09
N -0.50 -1.15 -3.15
H 0.55 1.56 1.63
H -0.82 1.86 0.12
H -2.72 0.70 0.67
H 0.49 -1.63 2.08
H 1.87 -0.32 -0.02
H 1.28 1.33 -1.33

Product (Å), at +15.9 kcal/mol:
B 0.09 1.38 0.55
C -0.66 -0.39 0.48
S -2.40 -0.58 0.57
C 0.28 -1.21 1.10
N 1.18 -1.26 0.11
C 0.37 -0.32 -0.74
N 0.92 0.98 -0.69
C -0.01 -0.87 -2.03
N -0.36 -1.26 -3.06
H 0.65 1.57 1.58
H -0.92 1.99 0.32
H -2.70 0.72 0.59
H 0.36 -1.69 2.07
H 2.18 -1.17 0.21
H 0.76 1.50 -1.54

Changing bonds at start, saddle and product (Å; atoms numbered as listed): N7-H14 1.02, 1.44, 2.65; N5-H14 2.43, 1.25, 1.01


NCCC1=CC(N)C1=O → NC1[CH-]/C(=C/C[NH3+])C1=O ([1,3] hydrogen shift)

Reactant (Å):
N -1.00 2.42 0.79
C -0.95 1.25 1.66
C 0.41 0.56 1.55
C 0.59 -0.20 0.28
C 1.11 -1.41 -0.03
C 0.93 -1.30 -1.55
N 0.09 -2.22 -2.27
C 0.27 0.05 -1.16
O -0.35 0.88 -1.78
H -1.86 2.93 0.94
H -0.99 2.14 -0.19
H -1.07 1.59 2.69
H -1.74 0.51 1.46
H 1.18 1.33 1.62
H 0.55 -0.13 2.38
H 1.52 -2.20 0.58
H 1.87 -1.17 -2.09
H 0.58 -3.07 -2.50
H -0.74 -2.46 -1.75

Transition state (Å), 54.1 kcal/mol above it:
N -0.61 2.39 0.74
C -1.09 1.21 1.53
C 0.21 0.43 1.58
C 0.47 -0.38 0.43
C 1.19 -1.48 0.04
C 0.90 -1.37 -1.45
N 0.13 -2.39 -2.13
C 0.10 -0.13 -1.00
O -0.55 0.72 -1.58
H -0.98 3.31 0.98
H -0.72 2.19 -0.26
H -1.38 1.56 2.52
H -1.94 0.75 1.03
H 0.47 1.91 1.09
H 0.48 0.00 2.54
H 1.79 -2.18 0.60
H 1.75 -1.12 -2.08
H 0.73 -3.14 -2.46
H -0.55 -2.80 -1.50

Product (Å), at +39.1 kcal/mol:
N -0.55 2.40 0.68
C -0.99 1.21 1.58
C 0.07 0.20 1.65
C 0.40 -0.51 0.50
C 1.18 -1.58 0.04
C 0.86 -1.42 -1.44
N 0.02 -2.40 -2.12
C 0.14 -0.18 -0.92
O -0.33 0.82 -1.47
H -1.19 3.18 0.67
H -0.46 1.98 -0.28
H -1.23 1.62 2.56
H -1.92 0.90 1.09
H 0.38 2.69 0.99
H 0.48 -0.06 2.61
H 1.88 -2.23 0.54
H 1.69 -1.18 -2.11
H 0.58 -3.14 -2.51
H -0.61 -2.83 -1.45

Bond lengths, start to saddle to product (Å; atoms in order): C3-H14 1.09, 1.59, 2.60; N1-H14 2.57, 1.23, 1.02